Lowest calculated barriers found (electronic energies, gas phase; reactants and products apart; from a machine-learned potential)

Reactions of C=NSCCl.CC(=N)CCO

| product | barrier (kJ/mol) | reaction energy (kJ/mol) |
|---|---|---|
| C/C(=C/CO)NCNSCCl | 147 ± 3 | -42 ± 3 |
| C=C(CCO)NN(C)SCCl | 190 ± 9 | 60 ± 3 |

* * *

Reactions of CN1O[C@@H](C#N)C[C@H]1F

| product | barrier (kJ/mol) | reaction energy (kJ/mol) |
|---|---|---|
| CN1C=CC(C#N)O1.F | 195 ± 3 | 74 ± 3 |
| C=N[C@H](F)C[C@@H](O)C#N | 244 ± 3 | -109 ± 3 |
| C[NH+]1O[C-](C#N)CC1F | 274 ± 3 | 253 ± 3 |
| CN(C#N)C(F)CC=O | 280 ± 9 | -115 ± 3 |
| C=C(F)NC.N#CC=O | 281 ± 3 | -6 ± 3 |
| CF.N#CC1CC=NO1 | 378 ± 3 | 61 ± 3 |

* * *

Reactions of CC#C/C(N)=N/O

| product | barrier (kJ/mol) | reaction energy (kJ/mol) |
|---|---|---|
| CC#C/C(N)=[NH+]/[O-] | 226 ± 2 | 37 ± 2 |
| C=C=C=C(N)NO | 255 ± 2 | 112 ± 2 |
| C=C=C=C([NH3+])[N-]O | 293 ± 2 | 264 ± 2 |
| CC#CC(=N)NO | 300 ± 2 | 37 ± 2 |

* * *

Reactions of C=NC1=CC=C=CC1

| product | barrier (kJ/mol) | reaction energy (kJ/mol) |
|---|---|---|
| C#C/C=C\C(=C)N=C | 108 ± 2 | -34 ± 2 |
| C=NC12C=CC1=CC2 | 216 ± 3 | 126 ± 2 |
| C=NC1C=CC#CC1 | 224 ± 2 | 71 ± 2 |
| C1=CC2=NCC1=CC2 | 350 ± 9 | 284 ± 2 |